Easiest reactions found, calculated (gas phase, electronic energies; products apart; machine-learned potential)

Reactions of FC1C=C(CBr)OCC1

| product | barrier (kcal/mol) | reaction energy (kcal/mol) | kind |
|---|---|---|---|
| C=C1OCC[C@@H](F)[C@@H]1Br | 49.0 ± 2.1 | 4.4 ± 0.6 | [1,3] shift of a group |
| BrCC1=CC=CCO1.F | 57.2 ± 0.6 | 13.7 ± 0.6 | loss of hydrogen fluoride |
| Br.C=C1C=C(F)CCO1 | 57.3 ± 0.7 | 19.1 ± 0.7 | loss of hydrogen bromide |
| FC1(CBr)C=CCCO1 | 57.4 ± 0.6 | -1.5 ± 0.6 | [1,3] shift of a group |
| C=CC(F)CC(=O)CBr | 74.0 ± 0.7 | 7.0 ± 0.6 |  |
| C=CC(F)/C=C(\O)CBr | 80.3 ± 0.6 | 15.7 ± 0.6 |  |
| FC1CC=C(CBr)OC1 | 86.4 ± 0.7 | 1.7 ± 0.6 |  |